Computed reactions and their energies (gas phase, no zero-point energy; relative to separate molecules)

C1=CCC=C1.O/C=C\c1cccs1

| product | reaction energy (kcal/mol) | kind |
|---|---|---|
| O[C@@H]1[C@H](c2cccs2)[C@@H]2C=C[C@H]1C2 | -22.1 ± 0.9 | [4+2] cycloaddition |
| O/C=C\C1=C[C@@H]2[C@H](S1)[C@@H]1C=C[C@H]2C1 | -11.0 ± 0.9 | [4+2] cycloaddition |
| O[C@@H]1[C@H](c2cccs2)[C@H]2C=C[C@@H]1C2 | -22.2 ± 0.9 | [4+2] cycloaddition |
| O=CC(c1cccs1)C1CC=CC1 | -24.0 ± 0.9 | addition |
| O[C@@H]1C=C2SC=C[C@H]2[C@@H]2CC=C[C@@H]21 | -16.4 ± 0.9 | [4+2] cycloaddition |
| C1=CC(O/C=C\c2cccs2)CC1 | -12.7 ± 0.9 | addition |
| OC(/C=C1\CC=CS1)C1C=CC=C1 | -0.4 ± 0.9 | addition |

C1=CCC=C1.O/C=C/OC(F)(F)F

| product | reaction energy (kcal/mol) | kind |
|---|---|---|
| O[C@@H]1[C@@H](OC(F)(F)F)[C@@H]2C=C[C@H]1C2 | -32.8 ± 0.9 | [4+2] cycloaddition |

C1=CCC=C1.CC(=O)O/C=C\O

| product | reaction energy (kcal/mol) | kind |
|---|---|---|
| CC(=O)O[C@@H]1[C@H](O)[C@@H]2C=C[C@H]1C2 | -28.7 ± 0.5 | [4+2] cycloaddition |
| C[C@@]1(O)O[C@H](C=O)[C@@H]2CC=C[C@@H]21 | -23.1 ± 0.5 |  |

C1=CCC=C1.O/C=C/c1ccc(F)cc1

| product | reaction energy (kcal/mol) | kind |
|---|---|---|
| O=C[C@@H](c1ccc(F)cc1)[C@@H]1C=CCC1 | -25.2 ± 1.1 | addition |
| O/C=C/C1=CC=C(F)C(C2C=CC=C2)C1 | 6.3 ± 1.1 | addition |

C1=CCC=C1.O/C=C/Br

| product | reaction energy (kcal/mol) | kind |
|---|---|---|
| O[C@@H]1[C@@H](Br)[C@@H]2C=C[C@H]1C2 | -31.1 ± 0.6 | [4+2] cycloaddition |
| O=C[C@@H](Br)[C@H]1C=CCC1 | -31.5 ± 0.6 | addition |
| O=C[C@@H](Br)[C@@H]1C=CCC1 | -31.4 ± 0.6 | addition |
| O=CC(Br)C1CC=CC1 | -31.6 ± 0.6 | addition |
| OC(CBr)C1C=CC=C1 | -25.1 ± 0.6 | addition |
| OCC(Br)C1C=CC=C1 | -26.0 ± 0.6 | addition |

C1=CCC=C1.O/C=C\S

| product | reaction energy (kcal/mol) | kind |
|---|---|---|
| O[C@@H](C=S)[C@H]1C=CCC1 | -18.3 ± 0.6 | addition |
| O[C@@H](C=S)[C@@H]1C=CCC1 | -17.6 ± 0.6 | addition |
| OC(C=S)C1CC=CC1 | -18.5 ± 0.6 | addition |
| OC(CS)C1C=CC=C1 | -19.7 ± 0.6 | addition |

C1=CCC=C1.O/C=C\[SiH3]

| product | reaction energy (kcal/mol) | kind |
|---|---|---|
| O=C[C@@H]([SiH3])[C@@H]1C=CCC1 | -24.4 ± 0.6 | addition |

C1=CCC=C1.O/C=C\F

| product | reaction energy (kcal/mol) | kind |
|---|---|---|
| O[C@@H]1[C@H](F)[C@@H]2C=C[C@H]1C2 | -29.3 ± 0.6 | [4+2] cycloaddition |
| O=C[C@@H](F)[C@H]1C=CCC1 | -29.0 ± 0.6 | addition |

C1=CCC=C1.O/C=C/[SiH3]

| product | reaction energy (kcal/mol) | kind |
|---|---|---|
| O/C=C/[SiH2]C1C=CCC1 | -26.1 ± 0.6 | addition |

C1=CCC=C1.O/C=C/CCO

| product | reaction energy (kcal/mol) | kind |
|---|---|---|
| OCC[C@@H]1[C@@H](O)[C@H]2C=C[C@@H]1C2 | -25.5 ± 0.4 | [4+2] cycloaddition |
| O=C[C@@H](CCO)[C@H]1C=CCC1 | -26.5 ± 0.4 | addition |
| OCCC(CO)C1C=CC=C1 | -20.1 ± 0.5 | addition |
| OCC/C=C/OC1CC=CC1 | -12.5 ± 0.5 | addition |

C1=CCC=C1.O/C=C\Cl

| product | reaction energy (kcal/mol) | kind |
|---|---|---|
| O[C@@H]1[C@H](Cl)[C@@H]2C=C[C@H]1C2 | -25.5 ± 0.6 | [4+2] cycloaddition |
| O[C@@H]1[C@H](Cl)[C@H]2C=C[C@@H]1C2 | -25.8 ± 0.6 | [4+2] cycloaddition |
| O=C[C@@H](Cl)[C@@H]1C=CCC1 | -26.0 ± 0.6 | addition |
| O=C[C@@H](Cl)[C@H]1C=CCC1 | -25.7 ± 0.6 | addition |
| OCC(Cl)C1C=CC=C1 | -21.6 ± 0.6 | addition |

C1=CCC=C1.O/C=C/S

| product | reaction energy (kcal/mol) | kind |
|---|---|---|
| O[C@@H]1[C@@H](S)[C@H]2C=C[C@@H]1C2 | -26.0 ± 0.6 | [4+2] cycloaddition |
| O=C[C@@H](S)[C@H]1C=CCC1 | -28.6 ± 0.6 | addition |
| OC(C=S)C1CC=CC1 | -22.3 ± 0.6 | addition |